Easiest reactions found, calculated (electronic energies, gas phase; products apart; closed-shell steps only; from a machine-learned potential)

From CC1=C(C)N(S)N1C
* C/N=C(C)/C(C)=N/S, reaction energy -40 ± 1 kcal/mol; activation energy 15 ± 1 kcal/mol
* CC1=C(C)[NH+](C)N1[S-], reaction energy 17 ± 1 kcal/mol; activation energy 26 ± 1 kcal/mol
* CC1=[N+](C)N([S-])C1C, reaction energy 13 ± 1 kcal/mol; activation energy 36 ± 1 kcal/mol
* CC1=C(C)N(C)N=[SH]1, reaction energy 10 ± 1 kcal/mol; activation energy 60 ± 2 kcal/mol

From CC/C(O)=C(\F)CO
* C=C(F)C(=O)CC.O, reaction energy -1 ± 1 kcal/mol; activation energy 34 ± 1 kcal/mol
* CCC(=O)C(F)CO, reaction energy -12 ± 1 kcal/mol; activation energy 50 ± 1 kcal/mol
* C=C(F)/C(O)=C/C.O, reaction energy 7 ± 1 kcal/mol; activation energy 77 ± 1 kcal/mol
* CCC(O)=C=CO.F, reaction energy 22 ± 1 kcal/mol; activation energy 78 ± 1 kcal/mol
* CC[C@H](O)[C@@]1(F)CO1, reaction energy 8 ± 1 kcal/mol; activation energy 79 ± 1 kcal/mol
* C=O.CC/C(O)=C/F, reaction energy 20 ± 1 kcal/mol; activation energy 80 ± 2 kcal/mol
* CC.O=C=C(F)CO, reaction energy 31 ± 1 kcal/mol; activation energy 95 ± 1 kcal/mol

From C=C=N[C@H](F)[C@@H](C)N
* C=C/N=C/F.CC=N, reaction energy 13 ± 1 kcal/mol; activation energy 56 ± 1 kcal/mol
* C=C(F)/N=C\C(C)N, reaction energy -2 ± 1 kcal/mol; activation energy 61 ± 1 kcal/mol
* C=C=N/C=C(/C)N.F, reaction energy 7 ± 1 kcal/mol; activation energy 62 ± 1 kcal/mol
* C#C/N=C/C(C)N.F, reaction energy 27 ± 1 kcal/mol; activation energy 67 ± 1 kcal/mol
* CC1=N[C@H](F)[C@H](N)C1, reaction energy -27 ± 1 kcal/mol; activation energy 73 ± 1 kcal/mol